Lowest calculated barriers found (gas phase, electronic energies; reactants and products apart; closed-shell steps only)

From CCC#C/C(=C/N)NC

| product | barrier (kJ/mol) | reaction energy (kJ/mol) |
|---|---|---|
| C=N.CCC=C=C=CN | 229 ± 3 | +128 ± 3 |
| CNC(=C=C1CC1)CN | 333 ± 3 | +96 ± 3 |
| CCC=C=C(C=[NH2+])[N-]C | 335 ± 3 | +129 ± 9 |
| C#CCC.CN=C=CN | 428 ± 3 | +166 ± 3 |

From CCCC(Cl)C1(C)CC1

| product | barrier (kJ/mol) | reaction energy (kJ/mol) |
|---|---|---|
| CC/C=C/C1(C)CC1.Cl | 209 ± 3 | +85 ± 3 |
| C/C=C(/C)C(Cl)CCC | 293 ± 9 | -25 ± 3 |
| C=C[C@H](C)[C@@H](Cl)CCC | 303 ± 3 | -13 ± 3 |
| C/C=C(\C)C(Cl)CCC | 305 ± 3 | -26 ± 3 |
| CCC/C(Cl)=C(\C)CC | 346 ± 9 | -27 ± 3 |

From C=CNC(C=C)COC

| product | barrier (kJ/mol) | reaction energy (kJ/mol) |
|---|---|---|
| COC/C=C/CCC=N | 150 ± 3 | -30 ± 3 |
| C=C/C=C/OC.CC=N | 228 ± 3 | +27 ± 3 |
| C/C=C\COC.C=C=N | 266 ± 3 | +88 ± 3 |
| COCC1=CCCCN1 | 285 ± 3 | -110 ± 3 |
| COC[C@H]1N=CC[C@@H]1C | 306 ± 3 | -110 ± 3 |

From O[C@]12C=CC[C@H]1C2

| product | barrier (kJ/mol) | reaction energy (kJ/mol) |
|---|---|---|
| C=C/C=C(/O)C=C | 202 ± 8 | +4 ± 1 |
| OC1=CCC=CC1 | 205 ± 1 | -71 ± 1 |
| OC1=CC=CCC1 | 212 ± 1 | -73 ± 1 |
| CC1CC=CC1=O | 221 ± 8 | -114 ± 1 |
| OC1=CCCC=C1 | 270 ± 1 | -65 ± 1 |
| O=C1C=CCCC1 | 287 ± 1 | -118 ± 1 |
| C=CCC1CC1=O | 392 ± 1 | +88 ± 1 |

From C=C=C(F)F.CCC(Cl)OC

| product | barrier (kJ/mol) | reaction energy (kJ/mol) |
|---|---|---|
| C=C(Cl)C(F)(F)C(CC)OC | 237 ± 3 | -182 ± 3 |
| CCC(CC(Cl)=C(F)F)OC | 243 ± 3 | -150 ± 3 |
| C=C(C)C(F)(F)OC(Cl)CC | 293 ± 3 | -256 ± 3 |
| CCC(Cl)(CC=C(F)F)OC | 336 ± 3 | -190 ± 3 |

From O=CSC(=O)CCCl

| product | barrier (kJ/mol) | reaction energy (kJ/mol) |
|---|---|---|
| O=C(CCCl)OC=S | 92 ± 2 | +13 ± 2 |
| OC(=S)CCCl.[C-]#[O+] | 108 ± 2 | +15 ± 2 |
| O=C=CCCl.OC=S | 161 ± 2 | +134 ± 2 |
| C=CC(=O)SC=O.Cl | 254 ± 2 | +73 ± 2 |
| O=CS/C(O)=C\CCl | 293 ± 3 | +69 ± 2 |
| O=CS/C(O)=C/CCl | 308 ± 3 | +52 ± 2 |